Calculated reaction path (gas phase, no zero-point energy; ±0.5 kcal/mol)

CP(C)C/C=N/O → C=CNO.C=PC

Start (Å)
C -0.43 -1.30 0.46
C 0.97 -0.89 0.71
N -0.73 -1.95 -0.59
O -2.12 -2.18 -0.65
P 1.36 0.90 0.35
C 0.85 0.99 -1.40
C -0.10 1.73 1.12
H -1.22 -1.02 1.16
H 1.24 -1.07 1.75
H 1.64 -1.47 0.08
H -2.20 -2.71 -1.45
H 1.57 0.45 -2.02
H 0.86 2.03 -1.72
H -0.14 0.56 -1.57
H -0.02 2.80 0.93
H -1.05 1.37 0.72
H -0.08 1.58 2.20

Saddle point (Å), 49.1 kcal/mol above the start
C -0.22 -1.34 0.55
C 1.11 -1.15 0.89
N -0.57 -1.41 -0.75
O -1.96 -1.14 -0.90
P 1.34 1.00 0.22
C 0.81 0.90 -1.39
C -0.15 1.68 1.06
H -1.02 -1.22 1.27
H 1.37 -1.14 1.93
H 1.87 -1.52 0.22
H -2.24 -1.80 -1.54
H 1.53 0.71 -2.17
H -0.12 1.37 -1.70
H -0.01 -0.61 -1.28
H -0.10 2.76 0.99
H -1.08 1.34 0.58
H -0.16 1.40 2.11

Product (Å), 39.8 kcal/mol from the start
C -0.32 -1.64 0.86
C 0.94 -1.67 1.32
N -0.65 -1.54 -0.50
O -1.79 -0.69 -0.66
P 1.48 1.61 -0.26
C 0.92 1.19 -1.77
C -0.06 1.94 0.68
H -1.17 -1.78 1.50
H 1.12 -1.87 2.36
H 1.79 -1.53 0.66
H -2.40 -1.25 -1.15
H 1.64 0.96 -2.55
H -0.13 1.13 -2.03
H 0.10 -1.07 -1.01
H -0.14 3.01 0.87
H -0.94 1.59 0.15
H 0.00 1.43 1.64

Changing bonds at start, saddle and product (Å; atoms numbered as listed): C2-P5 1.86, 2.26, 3.68; C6-H14 1.09, 1.72, 2.52; N3-H14 2.76, 1.10, 1.02